[1,5] hydrogen shift, calculated (gas phase, no zero-point energy; closed-shell steps only; machine-learned potential, ±0.5 kcal/mol)

(reaction energy; kcal/mol)
C=C/C(C)=C(\C)C(F)CF → C=C(/C(C)=C\C)C(F)CF: 0.8
C=CC#CC(N)S → CC=C=C=C(N)S: 0.4
C=C1COCCC=N1 → CC1=NC=CCOC1: -1.6
COCC1C=CC=CC1=O → COCC1=CC=CCC1=O: -2.2